Computed reactions, easiest found (gas phase, electronic energies; relative to separate molecules; from a machine-learned potential, ±0.8 kcal/mol)

C=CCOPO.SC1=CC=CC1

| product | barrier (kcal/mol) | reaction energy (kcal/mol) |
|---|---|---|
| OPOC[C@H]1C[C@@]2(S)C=C[C@@H]1C2 | 17.1 | -30.1 |
| OPOC[C@H]1C[C@@H]2C=C[C@@]1(S)C2 | 19.2 | -29.8 |
| C[C@H](COPO)[C@@H]1C=CCC1=S | 19.5 | -26.3 |
| C[C@H](COPO)[C@H]1C=CCC1=S | 22.2 | -27.4 |
| OPOCCCC1C=CCC1=S | 22.7 | -25.7 |
| OPOCCCC1C=CC=C1S | 31.2 | -26.1 |